Isomers by computed energy, kJ/mol (gas phase, no zero-point energy; best shapes found; machine-learned potential, ±3 kJ/mol)

CC(=O)C1CCNC1=S  0
CC(=O)CC1=NCCS1  39
CC(=O)/C=C1/NCCS1  59
C/C(O)=C\C1=NCCS1  69
C=C(O)/C=C1/NCCS1  120
C=N/C(=C/C(C)=O)SC  156
CC(=O)C=C=NCCS  158

CC[Si]1(O)CCC1  0
CC[Si]1(CC)CO1  128
CC[Si]1(CO)CC1  240
C/C=[Si](\CC)CO  288

C=C(F)C1=NCC(C)C1  0
C=NC1=C(F)CCCC1  15
C=NC(/C=C/C)=C(/C)F  84
C=N/C(=C\CC)C(=C)F  91
C=C/C(=N\CC)C(=C)F  101
C=NC1=C(F)CC1CC  125
C=N/C(=C(/C)F)C1CC1  131

C=NC(S)/C(C#N)=C(/C)F  0
C=NC1SC(=N)/C1=C(\C)F  20
C=C(F)[C@]1(C#N)[C@@H](S)N1C  86
C=[NH+]C([S-])/C(C#N)=C(/C)F  94
CC(F)=C=C=NC/N=C\S  156

CC1CNPC1=O  0
CC1CP(N)C1=O  3
C=C(C)C(=O)PN  26
CC(C)=C1OP1N  34
C=C(C)/C(O)=P\N  77
CC(C)=C([O-])P=[NH2+]  81
CC1=C(PN)OC1  144

C=CC1=CN[SiH](O)C1  0
C=C/C(C=N)=C/[SiH2]O  165
N=CC1=CCC1[SiH2]O  188
C/C=C(\C=N)C1O[SiH2]1  314
C=C[C@H](C=N)[C@@H]1O[SiH2]1  337

CN(COC(=O)F)NS  0
CN(CO)N(S)C(=O)F  1
C[NH+](COC(=O)F)N[S-]  121

O=C=C=CC(=O)F  0
O=C=C=C(F)C=O  52
O=C=C1[C@H]2O[C@@]12F  332

O=C=C1CCC(F)NC1  0
C=C(C=O)CCC(=N)F  5
O=C=C1CNC(CF)C1  57
CCC(=C=O)C/N=C\F  67

C=CC(=O)C1NCCS1  0
C=C[C@]1(O)CC=N[C@H]1S  17
C=CNC(S)C(=O)C=C  54
C=C/C([O-])=C(S)/[NH+]=C\C  89
C=CC(=O)C([S-])/[NH+]=C\C  103
C=C/C(=C\S)OCC=N  113
C=C[NH2+]C([S-])C(=O)C=C  134
S[C@H]1N[C@H]2CC=C1OC2  229